Computed activation energies (electronic energies, gas phase; relative to the pair in contact; closed-shell steps only; from a machine-learned potential)

reactant: CC(=N)c1ccn[cH:1]c1.[O-][N+]([O-])=[CH2:2]
product: CC(=N)C1=C[CH:1]([CH2:2][N+](=O)[O-])[N-]C=C1
bonds: formed C1–C2
barrier: 79 ± 4 kJ/mol

reactant: CC(=N)c1ccnc[cH:1]1.[O-][N+]([O-])=[CH2:2]
product: CC(=N)C1=[C:1]=C[N-]C=C1.O=[N+]([O-])[CH3:2]
bonds: broken C1–H3; formed H3–C2
barrier: 111 ± 4 kJ/mol

* * *

reactant: OB(O)C[SH:1].[O-][N+]([O-])=[CH2:2]
product: O=[N+]([O-])[CH3:2].OB(O)C[S-:1]
bonds: broken S1–H3; formed H3–C2
barrier: 44 ± 3 kJ/mol

reactant: C=[N+]([O-])[O-:3].OB(O)[CH2:1][SH:2]
product: C=[N+]([O-])[O:3][CH2:1]B(O)O.[SH-:2]
bonds: broken C1–S2; formed C1–O3
barrier: 143 ± 3 kJ/mol

* * *

reactant: [N+](=[CH-:1])=[N-:2].[NH3:3]
product: N(=[CH2:1])[N-:2][NH2:3]
bonds: broken N3–H4; formed C1–H4, N2–N3
barrier: 143 ± 1 kJ/mol

reactant: [N-]=[N+]=[CH-:1].[NH3:2]
product: [N-]=N[CH-:1][NH3+:2]
bonds: formed C1–N2
barrier: 236 ± 9 kJ/mol

reactant: [N-]=[N+:2]=[CH-:1].[NH3:3]
product: N#[N:2].[CH2-:1][NH2:3]
bonds: broken C1–N2, N3–H4; formed C1–N3, C1–H4
barrier: 281 ± 9 kJ/mol

* * *

reactant: O=[S:2]([O-])(=[CH2:1])[Cl:3].O[CH3:4]
product: O=[S:2](=O)([CH3:1])[CH2:4]O.[Cl-:3]
bonds: broken S2–Cl3, C4–H5; formed C1–H5, S2–C4
barrier: 268 ± 2 kJ/mol

reactant: O=S([O-])(Cl)=[CH2:1].[CH3:2][OH:3]
product: O=S([O-])(Cl)=[CH:1][CH3:2].[OH2:3]
bonds: broken C1–H4, C2–O3; formed C1–C2, H4–O3
barrier: 340 ± 2 kJ/mol

* * *

reactant: C1C[CH:1]=C1[CH2:2][Cl:3].[O-][N+]([O-])=[CH2:4]
product: O=[N+]([O-])[CH2:4][CH:1]1CCC1=[CH2:2].[Cl-:3]
bonds: broken C2–Cl3; formed C1–C4
barrier: 44 ± 3 kJ/mol

reactant: C1C[CH:1]=C1[CH2:2][Cl:3].C=[N+]([O-])[O-:4]
product: C=[N+]([O-])[O:4][CH:1]1CCC1=[CH2:2].[Cl-:3]
bonds: broken C2–Cl3; formed C1–O4
barrier: 97 ± 3 kJ/mol